[1,5] hydrogen shift, calculated barrier and reaction energy (gas phase, no zero-point energy; closed-shell steps only; machine-learned potential)

(barrier, reaction energy; kcal/mol)
CS/C(O)=C/C(=O)CC(F)(F)F | CSC(=O)/C=C(\O)CC(F)(F)F | 0.7 ± 0.8 | -6.1 ± 0.8
O=C(/C=C(\O)Br)CCl | O=C(Br)/C=C(\O)CCl | 0.9 ± 0.6 | -7.4 ± 0.6
Nc1ccc(CC(=O)/C=C(\O)Cl)cc1 | Nc1ccc(C/C(O)=C/C(=O)Cl)cc1 | 1.3 ± 1.0 | -7.8 ± 1.0
O=C(/C=C(\O)S)CC1CCC1 | O=C(S)/C=C(\O)CC1CCC1 | 1.5 ± 0.8 | -5.9 ± 0.8
CC(=O)/C=C(\O)c1ccc(Cl)cc1 | C/C(O)=C/C(=O)c1ccc(Cl)cc1 | 2.7 ± 0.9 | -0.6 ± 0.9
C#CC/C(O)=C/C(C)=O | C#CCC(=O)/C=C(/C)O | 3.5 ± 0.4 | -0.2 ± 0.4
O=C(/C=C(\O)C(F)F)CCF | O=C(/C=C(\O)CCF)C(F)F | 3.6 ± 0.8 | -0.6 ± 0.8
CC(C)(C)CC(=O)/C=C\O | CC(C)(C)C/C(O)=C/C=O | 3.6 ± 0.4 | 0.3 ± 0.4
O=C(/C=C(\O)CCl)CC1CC1 | O=C(/C=C(\O)CC1CC1)CCl | 3.8 ± 0.8 | -0.8 ± 0.8
O=C(/C=C(\O)C1CCC1)C[N+](=O)[O-] | O=C(/C=C(\O)C[N+](=O)[O-])C1CCC1 | 3.9 ± 0.9 | 1.4 ± 0.9
O=C(/C=C(\O)C(F)F)CC(F)(F)F | O=C(/C=C(\O)CC(F)(F)F)C(F)F | 4.0 ± 0.9 | -0.2 ± 0.9
O=C(/C=C(\O)[N+](=O)[O-])Cc1ccco1 | O=C(/C=C(\O)Cc1ccco1)[N+](=O)[O-] | 4.1 ± 1.0 | -5.1 ± 1.0
CC(C)/C(O)=C/C(=O)Cc1ccco1 | CC(C)C(=O)/C=C(\O)Cc1ccco1 | 4.2 ± 0.6 | 0.7 ± 0.6
Cc1ccc(CC(=O)/C=C(\O)C(F)F)cc1 | Cc1ccc(C/C(O)=C/C(=O)C(F)F)cc1 | 4.2 ± 1.1 | 0.3 ± 1.1
C#CC/C(O)=C/C(=O)Cc1ccc(N)cc1 | C#CCC(=O)/C=C(\O)Cc1ccc(N)cc1 | 4.4 ± 1.1 | -0.7 ± 1.1
COc1ccc(CC(=O)/C=C\O)cc1 | COc1ccc(C/C(O)=C/C=O)cc1 | 4.6 ± 0.6 | 1.0 ± 0.6
CC(=O)/C=C(\O)[Si](C)(C)C | C/C(O)=C/C(=O)[Si](C)(C)C | 5.0 ± 0.7 | 2.6 ± 0.7
C/C(O)=C/C(=O)CCCO | CC(=O)/C=C(\O)CCCO | 5.1 ± 0.4 | 1.5 ± 0.4
N#C/C(O)=C/C(=O)CO | N#CC(=O)/C=C(\O)CO | 6.2 ± 0.6 | 2.2 ± 0.6
C=C(C)/C(O)=C/C(=O)CCO | C=C(C)C(=O)/C=C(\O)CCO | 6.2 ± 0.4 | 2.8 ± 0.4
C[Si](C)(C)CC(=O)/C=C(\O)C=O | C[Si](C)(C)C/C(O)=C/C(=O)C=O | 7.3 ± 0.8 | 0.9 ± 0.8
CC(=O)N/C(O)=C\C(=O)COC(C)=O | CC(=O)/N=C(O)/C=C(\O)COC(C)=O | 9.4 ± 1.0 | 5.0 ± 1.0
N=C(N)N(N)C#CO | N=C(N)N([NH3+])C#C[O-] | 42.9 ± 0.6 | 9.4 ± 0.6
C/C(O)=C/C1=C(O)C1 | CC(O)/C=C1C=C\1O | 66.9 ± 0.3 | 12.5 ± 0.3
O=NC1=C(Br)CC1 | O/N=C1\CC=C1Br | 69.4 ± 0.5 | -13.1 ± 0.5